Calculated reactions, lowest barriers found (electronic energies, gas phase; relative to separate molecules; products apart, ions in contact; closed-shell steps only)

**C[BH-]([N+]#CC(C)C#N)C1(O)CO1**
* CB1N=C([C@H](C)C#N)OC[C@H]1O, Ea = 0.33 ± 0.04 eV; reaction energy -2.07 ± 0.04 eV
* CB/N=C(\[C@H](C)C#N)[C@@]1(O)CO1, Ea = 1.66 ± 0.04 eV; reaction energy -0.85 ± 0.04 eV
* COC(=O)[BH-](C)[N+]#CC(C)C#N, Ea = 2.58 ± 0.04 eV; reaction energy -1.37 ± 0.04 eV
* C[BH2-][N+]#CC(C)C#N.O=C1CO1, Ea = 3.38 ± 0.04 eV; reaction energy 1.05 ± 0.04 eV
**[BH3-][O+](CCC)C(=O)OC**
* BOCCC.COC=O, Ea = 1.06 ± 0.03 eV; reaction energy -1.14 ± 0.03 eV
* C=CC.[BH3-]O/C(O)=[O+]/C, Ea = 1.75 ± 0.03 eV; reaction energy 0.89 ± 0.03 eV
**CCC1([SiH3])CN1**
* [CH2-]/[NH+]=C(\[SiH3])CC, Ea = 1.87 ± 0.02 eV; reaction energy 0.78 ± 0.02 eV
* C=C(CC)N[SiH3], Ea = 2.33 ± 0.09 eV; reaction energy -1.34 ± 0.02 eV
* C/C=C(/[SiH3])CN, Ea = 2.90 ± 0.02 eV; reaction energy -0.49 ± 0.02 eV
* CCC12CN1[SiH2]2.[H][H], Ea = 3.33 ± 0.02 eV; reaction energy 1.55 ± 0.02 eV
* CCC1(C)N[SiH2]1, Ea = 3.46 ± 0.09 eV; reaction energy -0.53 ± 0.02 eV
* CC.[SiH3]C1=NC1, Ea = 4.46 ± 0.02 eV; reaction energy 1.15 ± 0.02 eV
**C=C1CCNC(O)=C(C)O1**
* C=C1CC[NH2+]C([O-])=C(C)O1, Ea = 1.62 ± 0.03 eV; reaction energy 0.77 ± 0.03 eV
* C[C@]12CCNC(=O)[C@@]1(C)O2, Ea = 2.73 ± 0.03 eV; reaction energy -1.31 ± 0.03 eV
* C=C=CCNC(O)C(C)=O, Ea = 2.73 ± 0.03 eV; reaction energy 0.52 ± 0.03 eV
* C=C1CCN=C=C(C)O1.O, Ea = 2.87 ± 0.03 eV; reaction energy 1.76 ± 0.03 eV
* C=C=C(O)NCCC(=C)O, Ea = 3.39 ± 0.03 eV; reaction energy 1.04 ± 0.03 eV
**C=C1CO[C@H]2C[C@@]12C**
* CC(CC=O)=C1CC1, Ea = 2.35 ± 0.02 eV; reaction energy 0.28 ± 0.01 eV
* C=C1COC(C)C1=C, Ea = 2.83 ± 0.09 eV; reaction energy -0.42 ± 0.01 eV
* C=C1CCOCC1=C, Ea = 3.22 ± 0.09 eV; reaction energy -0.41 ± 0.01 eV
* CC1=C2COC(C1)C2, Ea = 3.44 ± 0.09 eV; reaction energy 2.57 ± 0.09 eV
* C=C(CO)C1(C)C=C1, Ea = 3.48 ± 0.02 eV; reaction energy 1.51 ± 0.01 eV
* C[C@@]12[C@H]3OC[C@]1(C)[C@H]32, Ea = 4.21 ± 0.09 eV; reaction energy 0.60 ± 0.02 eV
**C/C(S)=C(\C)Cl.CCC#CPS**
* CC/C=C(\PS)C(C)(Cl)C(C)=S, Ea = 1.17 ± 0.04 eV; reaction energy -1.42 ± 0.04 eV
* CCC(=C=PS)[C@](C)(S)[C@H](C)Cl, Ea = 1.20 ± 0.04 eV; reaction energy -1.11 ± 0.04 eV
**C=CC(=C=C=O)CC**
* CCC1=CCC1=C=O, Ea = 1.58 ± 0.02 eV; reaction energy -0.05 ± 0.01 eV
* C=C.C=CC#CC=O, Ea = 2.58 ± 0.01 eV; reaction energy 1.35 ± 0.01 eV
* CCC1=CCOC#C1, Ea = 2.72 ± 0.01 eV; reaction energy 2.41 ± 0.02 eV
* C/C=C1\C(=C=O)C1C, Ea = 2.92 ± 0.01 eV; reaction energy 0.48 ± 0.01 eV
* C=C.C=CC=C=C=O, Ea = 3.32 ± 0.09 eV; reaction energy 1.29 ± 0.01 eV
* C=C=C(C#CO)CC, Ea = 3.83 ± 0.02 eV; reaction energy 1.37 ± 0.01 eV
**SSC1=CC1CCl**
* SS[C]/C=C\CCl, Ea = 0.98 ± 0.02 eV; reaction energy 0.14 ± 0.02 eV
* SSC1=CCC1Cl, Ea = 2.31 ± 0.02 eV; reaction energy -1.05 ± 0.02 eV
* C=C/C(=C\Cl)SS, Ea = 2.60 ± 0.02 eV; reaction energy -1.33 ± 0.02 eV
**CC(C)(O)C(C)([OH2+])CF**
* CC(C)([OH2+])C(C)(O)CF, Ea = 0.13 ± 0.03 eV; reaction energy -0.07 ± 0.03 eV
**CC1=COC=NC1**
* C#N.C=C(C)C=O, Ea = 1.96 ± 0.02 eV; reaction energy 0.62 ± 0.02 eV
* C#CC.C=NC=O, Ea = 3.01 ± 0.02 eV; reaction energy 2.05 ± 0.02 eV
* C[C@H]1C=N[C@H]2O[C@@H]12, Ea = 3.27 ± 0.02 eV; reaction energy 0.69 ± 0.02 eV
* CC1=C[OH+]C=N[CH-]1, Ea = 3.32 ± 0.02 eV; reaction energy 3.13 ± 0.02 eV
* CC1=CN[C@H]2O[C@@H]12, Ea = 3.46 ± 0.02 eV; reaction energy 0.73 ± 0.02 eV
* CC1=COCN=C1, Ea = 4.01 ± 0.02 eV; reaction energy 0.19 ± 0.02 eV
* C=C1CN[C@H]2O[C@@H]12, Ea = 4.10 ± 0.02 eV; reaction energy 0.90 ± 0.02 eV
**[NH2+]=CCc1ccc(Cl)cc1**
* ClC1=C[CH+][C@]23C[C@H]1N[C@H]2C3, Ea = 2.95 ± 0.03 eV; reaction energy 2.22 ± 0.03 eV
* [NH2+]=C/C=C1/C=CC(Cl)=CC1, Ea = 3.08 ± 0.03 eV; reaction energy 0.72 ± 0.03 eV
* ClC1=C[C@H]2C3=C[C@@H]1[NH2+][C@@H]2C3, Ea = 3.22 ± 0.03 eV; reaction energy 3.20 ± 0.03 eV
* C=[NH+]Cc1ccc(Cl)cc1, Ea = 3.83 ± 0.03 eV; reaction energy 0.50 ± 0.03 eV
**[NH2+]=CCOC(F)(F)F**
* NC(F)C[O+]=C(F)F, Ea = 1.71 ± 0.02 eV; reaction energy 1.55 ± 0.02 eV
* C1=[NH+]C1.OC(F)(F)F, Ea = 3.18 ± 0.02 eV; reaction energy 1.92 ± 0.02 eV
* O=C(F)F.[NH2+]=CCF, Ea = 3.61 ± 0.03 eV; reaction energy 0.02 ± 0.02 eV